Isomers, calculated energies in kcal/mol (gas phase, electronic energies; best shapes found; machine-learned potential, ±0.6 kcal/mol)

CC1(CS)CC=NC1 < CC12CCN(C1)SC2 < C=C1CCN(SC)C1 < C=C1CSN(CC)C1
0.0, 2.7, 19.3, 20.2

CN(CO)CC(=O)S < CN(CO)CC(O)=S < CN1COC(O)(S)C1 < CN(/C=C(\O)S)CO
0.0, 3.4, 4.2, 14.0

NOC1=NSSCC1 < C=C/C(=N\SS)ON < C/C=C(\N=S=S)ON
0.0, 19.8, 27.8

CC1(C)CCN=CC1N < CC1(C)CCN[C@@H]2N[C@@H]21 < C=NCCC(C)(C)C=N < CC(C)CC/N=C\C=N
0.0, 14.8, 18.9, 19.4